Calculated relative energies of isomers, kcal/mol (electronic energies, gas phase; best shapes found; machine-learned potential)

isomer,energy
CC(=O)C(C)(S)Cl,0.0
CSC(Cl)C(C)=O,3.0 ± 0.5
CS/C(Cl)=C(/C)O,7.5 ± 0.5
C/C(O)=[C-]\[S+](C)Cl,46.4 ± 0.5

isomer,energy
O=C1[C@H]2SO[C@]1(Cl)SS2,0.0
O=C1C(Cl)=[S+]SC1S[O-],14.5 ± 2.1
O=C1[C@H]2SO[C@]1(SCl)S2,16.6 ± 0.6
OC12[C-]3SOC1(Cl)S[S+]32,41.7 ± 0.7

isomer,energy
C[C@H]1CN(C)C[C@]1(C)S,0.0
C[C@H]1CN(C)C[C@@H]1CS,0.3 ± 0.6
CCCN(C)CC(C)=S,13.8 ± 0.6
C=C(S)C(C)CN(C)C,19.2 ± 0.6

isomer,energy
C=C1OC(C)=NC1(C)C,0.0
C=C=NC(C)(C)C(C)=O,22.9 ± 0.6
C=C=NC(C)(C)C(=C)O,34.4 ± 0.6
C#CN1C(C)(C)C1(C)O,57.5 ± 0.6